Computed reactant, transition state and product (gas phase, no zero-point energy; machine-learned potential, ±1.2 kcal/mol)

CC(C)C1C=N1 → CC(C)CC#N

Reactant (Å):
C 1.9 -1.1 0.3
N 0.9 -1.8 0.4
C 0.8 -0.4 0.9
C -0.1 0.5 0.2
C -1.6 0.2 0.6
C 0.0 0.4 -1.4
H 2.9 -1.1 -0.1
H 0.8 -0.3 2.0
H 0.1 1.6 0.5
H -1.8 -0.8 0.3
H -2.3 0.9 0.1
H -1.7 0.3 1.6
H -0.6 1.1 -1.9
H -0.2 -0.6 -1.7
H 1.1 0.7 -1.7

Transition state (Å), 43.2 kcal/mol above it:
C 1.4 -1.4 0.1
N 1.4 -2.3 -0.7
C 1.3 -0.0 0.4
C -0.0 0.7 0.1
C -1.2 0.0 0.8
C -0.2 0.7 -1.4
H 1.1 -1.8 1.2
H 1.8 0.3 1.3
H 0.1 1.7 0.5
H -1.4 -1.0 0.5
H -2.1 0.6 0.6
H -1.1 0.0 1.9
H -1.2 1.2 -1.6
H -0.3 -0.3 -1.8
H 0.6 1.3 -1.9

Product (Å), at -45.4 kcal/mol:
C 1.3 -1.5 -0.0
N 1.4 -2.5 -0.6
C 1.2 -0.2 0.7
C -0.1 0.5 0.3
C -1.3 -0.3 0.6
C -0.1 0.9 -1.2
H 1.2 -0.4 1.7
H 2.0 0.4 0.4
H -0.1 1.5 0.8
H -1.3 -1.2 0.1
H -2.3 0.3 0.4
H -1.4 -0.5 1.7
H -1.0 1.4 -1.5
H -0.1 -0.0 -1.8
H 0.8 1.5 -1.5

Changing bonds at start, saddle and product (Å; atoms numbered as listed): C1–H7 1.08, 1.14, 2.08; N2–C3 1.54, 2.61, 2.62; C3–H7 2.45, 1.90, 1.09